Calculated reaction path (gas phase, electronic energies; ±0.7 kcal/mol)

C=C=C(ON)C(O)OCCl → C=C/C(=C/O)ON.O=CCl

Start (Å)
C -2.56 -1.52 -0.58
C -1.63 -0.78 -0.04
C -0.71 0.00 0.45
O -0.33 -0.17 1.77
N 0.83 0.62 2.09
C -0.07 1.06 -0.41
O -0.07 2.31 0.15
O 1.30 0.75 -0.74
C 1.50 -0.45 -1.37
Cl 1.89 -1.79 -0.20
H -3.61 -1.25 -0.52
H -2.32 -2.45 -1.09
H 0.79 0.62 3.11
H 1.62 0.04 1.83
H -0.64 1.11 -1.34
H 0.37 2.20 1.01
H 0.62 -0.80 -1.92
H 2.37 -0.38 -2.00

Saddle point (Å), 35.6 kcal/mol above the start
C -2.02 -1.56 -1.01
C -1.13 -0.76 -0.47
C -0.84 0.29 0.37
O -0.63 0.00 1.70
N 0.63 0.56 2.16
C -0.39 1.48 -0.22
O 0.09 2.50 0.45
O 1.38 0.63 -1.01
C 1.35 -0.60 -1.23
Cl 2.19 -1.68 0.10
H -3.07 -1.46 -0.75
H -1.74 -2.34 -1.70
H 0.55 0.43 3.16
H 1.33 -0.11 1.82
H -0.68 1.69 -1.24
H 0.44 2.12 1.30
H 0.20 -1.03 -1.07
H 1.70 -1.01 -2.18

Product (Å), -17.8 kcal/mol from the start
C -2.27 -1.47 -1.01
C -1.09 -1.21 -0.44
C -0.68 0.09 0.07
O 0.15 -0.09 1.17
N 0.68 1.14 1.70
C -1.05 1.26 -0.49
O -0.77 2.52 -0.08
O 3.10 0.07 0.23
C 2.47 -0.73 -0.38
Cl 2.68 -2.47 -0.17
H -3.05 -0.72 -1.08
H -2.49 -2.45 -1.42
H 0.53 1.03 2.70
H 1.68 1.07 1.53
H -1.66 1.21 -1.38
H -0.21 2.41 0.70
H -0.37 -2.01 -0.33
H 1.70 -0.52 -1.13

Bond lengths, start to saddle to product (Å; atoms in order): C6–O8 1.44, 2.12, 4.38; C9–H17 1.09, 1.24, 3.11; C2–H17 2.94, 1.48, 1.08


C=C[C@@](N)(O)[C@@](C)(Cl)NC → C=CC(N)(O)/C(C)=[NH+]\C.[Cl-] (dissociation)

Start (Å)
C -1.65 -1.28 -1.72
C -1.20 -1.33 -0.47
C -0.83 -0.11 0.35
N -1.22 1.10 -0.32
O -1.56 -0.34 1.56
C 0.70 0.01 0.70
C 0.93 0.75 2.01
Cl 1.35 -1.71 1.02
N 1.45 0.67 -0.31
C 1.48 0.11 -1.65
H -1.72 -0.35 -2.26
H -1.95 -2.19 -2.22
H -1.14 -2.26 0.07
H -2.21 1.24 -0.22
H -0.71 1.91 -0.00
H -1.50 0.45 2.10
H 0.53 0.19 2.85
H 1.99 0.89 2.16
H 0.46 1.74 1.97
H 2.38 0.83 0.03
H 2.26 0.62 -2.21
H 1.68 -0.97 -1.65
H 0.53 0.29 -2.15

Saddle point (Å), 17.0 kcal/mol above the start
C -1.59 -1.36 -1.53
C -1.13 -1.17 -0.30
C -0.90 0.20 0.31
N -1.29 1.27 -0.58
O -1.66 0.16 1.51
C 0.59 0.37 0.66
C 0.99 0.50 2.08
Cl 1.91 -2.21 0.76
N 1.49 0.49 -0.25
C 1.38 0.19 -1.68
H -1.79 -0.54 -2.21
H -1.76 -2.36 -1.89
H -0.87 -1.99 0.36
H -2.28 1.19 -0.77
H -1.12 2.17 -0.16
H -1.66 1.03 1.91
H 0.59 -0.35 2.63
H 2.07 0.51 2.18
H 0.56 1.41 2.50
H 2.43 0.40 0.11
H 2.20 0.69 -2.18
H 1.49 -0.89 -1.77
H 0.43 0.54 -2.06

Product (Å), 3.4 kcal/mol from the start
C -1.76 -1.37 -1.47
C -1.45 -1.12 -0.20
C -1.03 0.23 0.33
N -1.29 1.28 -0.61
O -1.76 0.34 1.54
C 0.48 0.18 0.64
C 0.91 0.15 2.08
Cl 4.11 -0.02 0.56
N 1.39 0.10 -0.25
C 1.27 0.04 -1.70
H -1.71 -0.60 -2.23
H -2.07 -2.36 -1.77
H -1.50 -1.90 0.55
H -2.29 1.38 -0.73
H -0.91 2.17 -0.29
H -1.60 1.21 1.92
H 0.41 -0.66 2.59
H 1.99 0.05 2.14
H 0.60 1.07 2.58
H 2.47 0.04 0.10
H 2.14 0.55 -2.10
H 1.32 -1.01 -1.99
H 0.35 0.49 -2.04

Changing bonds at start, saddle and product (Å; atoms numbered as listed): C6–Cl8 1.87, 2.90, 3.63


C=C(Cl)[C@@]1(C)SC[C@@H]1C → C=C(Cl)C(=C)C(C)CS

Start (Å)
C 0.25 2.55 -0.23
C 0.95 1.55 0.31
Cl 2.43 1.94 1.15
C 0.62 0.08 0.30
C 1.73 -0.72 -0.35
S 0.20 -0.44 2.04
C -1.44 -0.16 1.27
C -0.84 -0.22 -0.14
C -1.03 -1.59 -0.76
H 0.60 3.57 -0.15
H -0.67 2.37 -0.76
H 1.52 -1.79 -0.28
H 1.83 -0.44 -1.40
H 2.68 -0.54 0.15
H -2.17 -0.93 1.50
H -1.83 0.82 1.54
H -1.24 0.53 -0.83
H -2.09 -1.76 -0.96
H -0.49 -1.69 -1.70
H -0.69 -2.37 -0.08

Saddle point (Å), 44.4 kcal/mol above the start
C -0.15 2.67 -0.35
C 0.83 1.71 -0.21
Cl 2.47 2.33 -0.18
C 0.67 0.33 -0.08
C 1.85 -0.56 0.15
S -0.52 -1.80 2.28
C -1.26 -0.49 1.31
C -0.72 -0.26 -0.11
C -0.80 -1.52 -0.97
H 0.12 3.71 -0.45
H -1.20 2.41 -0.37
H 1.53 -1.58 0.36
H 2.50 -0.58 -0.73
H 2.45 -0.20 0.98
H -2.31 -0.79 1.24
H -1.24 0.44 1.88
H -1.39 0.47 -0.56
H -1.84 -1.85 -1.05
H -0.42 -1.33 -1.97
H -0.24 -2.35 -0.54

Product (Å), 2.1 kcal/mol from the start
C -0.20 2.59 0.35
C 0.84 1.76 0.20
Cl 2.42 2.40 0.58
C 0.78 0.36 -0.25
C 1.89 -0.35 -0.48
S -0.39 -1.77 2.00
C -1.23 -0.52 0.99
C -0.60 -0.25 -0.39
C -0.63 -1.50 -1.26
H -0.05 3.61 0.68
H -1.20 2.26 0.13
H 0.76 -1.09 2.15
H 1.84 -1.37 -0.82
H 2.87 0.09 -0.35
H -2.24 -0.92 0.85
H -1.31 0.40 1.56
H -1.24 0.49 -0.87
H -1.66 -1.82 -1.40
H -0.20 -1.30 -2.24
H -0.09 -2.32 -0.80

Changing bonds at start, saddle and product (Å; atoms numbered as listed): C4–S6 1.86, 3.40, 3.30; C5–H12 1.09, 1.09, 2.96; S6–H12 2.99, 2.83, 1.34